Isomers by computed energy, kJ/mol (gas phase, no zero-point energy; best shapes found; from a machine-learned potential)

CC1=CC(=O)P(C)C1=O < CC1=CC(=O)PCC1=O < CC1=CC(=O)P2CC12O < C[C@H](C=C=O)[C@]1(O)C=P1
0, 22 ± 3, 65 ± 3, 221 ± 3

---

C=C(C)C(=N)S < C=C(C)/C=[NH+]/[S-] < C=C(C)/C=[NH+]\[S-] < C=C(C)C1NS1
0, 64 ± 2, 72 ± 2, 92 ± 2

---

CCNN(C)C(=O)O < CN1NCCC1(O)O < [CH2-]N([NH2+]CC)C(=O)O
0, 66 ± 2, 281 ± 2

---

C/C=N/C(C)(CO)NC=O < CCN(CO)/C(C)=N/C=O < CCN(CO)/C(C)=N\C=O < CCN1OC=NC1(C)CO < CCN(O)C1(C)COC=N1 < C=C(CO)N(CC)OC=N
0, 10 ± 3, 15 ± 3, 171 ± 3, 172 ± 3, 251 ± 3

---

COCc1ccco1 < C#CCC(=O)COC < C#C/C=C(/O)COC < C#CC/C(O)=C\OC < COCC1C=C=CO1
0, 128 ± 1, 139 ± 1, 168 ± 1, 297 ± 1

---

CC(=O)NBr < C/C(O)=N\Br < C=C(O)NBr < CC(=N)OBr
0, 14 ± 1, 85 ± 2, 87 ± 1